Loss of methanol, calculated (gas phase, no zero-point energy; products apart; closed-shell steps only; ±0.7 kcal/mol)

(reaction energy, barrier; kcal/mol)
- CCC(NC)(N/C=C/N)OC → CC/C(=N/C=C/N)NC.CO: +9.3, 39.8
- CCC(C)N(CCl)OC → CCC(C)/N=C/Cl.CO: -21.1, 59.8
- C=CC(Cl)N(C)OC → C=C/C(Cl)=N/C.CO: -25.0, 61.9
- COC1CCC=C1Cl → CO.ClC1=CCC=C1: +12.9, 64.5
- C=C(OC)PC(C)CC=C=N → C#CPC(C)CC=C=N.CO: +30.0, 79.4
- CCC(C)/C=C(/CN)OC → CCC(C)C=C=CN.CO: +26.2, 83.9